Calculated reactions, lowest barriers found (gas phase, electronic energies; reactants and products apart; closed-shell steps only; machine-learned potential)

From BC1OCC/C1=N/C
* BN(C)C1=COCC1, barrier 9.8 ± 0.6 kcal/mol; energy change -34.9 ± 0.6 kcal/mol  ([1,3] shift of a group)
* BC(O)/C(C=C)=N\C, barrier 76.5 ± 0.6 kcal/mol; energy change 7.6 ± 0.6 kcal/mol

From CCCCC(C)(F)Cl
* C=C(F)CCCC.Cl, barrier 51.7 ± 0.6 kcal/mol; energy change 21.7 ± 0.6 kcal/mol  (loss of hydrogen chloride)
* CCC/C=C(/C)F.Cl, barrier 52.6 ± 0.6 kcal/mol; energy change 19.8 ± 0.6 kcal/mol  (loss of hydrogen chloride)
* C=C(Cl)CCCC.F, barrier 64.3 ± 0.6 kcal/mol; energy change 17.7 ± 0.6 kcal/mol  (loss of hydrogen fluoride)
* CCC/C=C(\C)Cl.F, barrier 64.9 ± 0.6 kcal/mol; energy change 16.7 ± 0.6 kcal/mol  (loss of hydrogen fluoride)
* CCCCC(F)CCl, barrier 75.2 ± 0.6 kcal/mol; energy change 5.5 ± 0.6 kcal/mol

From CC(=S)C1C/C1=C\N
* C=C1C=C(C)SC1N, barrier 24.6 ± 0.6 kcal/mol; energy change -34.5 ± 0.6 kcal/mol  ([3,3] sigmatropic shift)
* C=C(C=[NH2+])/C=C(\C)[S-], barrier 26.1 ± 2.1 kcal/mol; energy change 13.5 ± 2.1 kcal/mol  (ring opening)
* C/C(S)=C\CC#CN, barrier 44.0 ± 0.6 kcal/mol; energy change 6.5 ± 0.6 kcal/mol
* C[C@H]1S[C@@H](N)C2=C1C2, barrier 55.4 ± 0.6 kcal/mol; energy change 25.2 ± 0.6 kcal/mol
* C[C@H]1S[C@H](N)C2=C[C@@H]21, barrier 65.9 ± 0.6 kcal/mol; energy change 15.8 ± 0.6 kcal/mol

From [BH3-]/[NH+]=C\CC=C
* BN[C@H]1C[C@H]1C, barrier 21.0 ± 0.4 kcal/mol; energy change -24.3 ± 0.4 kcal/mol
* BNCCC=C, barrier 27.0 ± 0.4 kcal/mol; energy change -30.6 ± 0.4 kcal/mol  ([1,3] hydrogen shift)
* BN=CCC=C.[H][H], barrier 47.3 ± 0.5 kcal/mol; energy change 9.6 ± 0.4 kcal/mol  (loss of hydrogen)
* C#C.[BH3-][NH2+]C=C, barrier 73.8 ± 0.4 kcal/mol; energy change 45.3 ± 0.4 kcal/mol  (loss of acetylene)
* [BH3-][NH+]1CC2CC21, barrier 75.8 ± 2.0 kcal/mol; energy change 19.1 ± 0.4 kcal/mol

From CCCCC#COO
* CCCCC=C1OO1, barrier 58.2 ± 0.3 kcal/mol; energy change -17.3 ± 0.3 kcal/mol

From C#CP1CCC1.OC/C=C/CS
* OCC(/C=C/S)/C=C/P1CCC1, barrier 31.2 ± 0.8 kcal/mol; energy change -34.1 ± 0.8 kcal/mol  (addition)
* C=C(OC/C=C/CS)P1CCC1, barrier 53.2 ± 0.8 kcal/mol; energy change -29.2 ± 0.8 kcal/mol  (addition)
* SC/C=C/CO/C=C/P1CCC1, barrier 60.2 ± 0.8 kcal/mol; energy change -29.5 ± 0.8 kcal/mol  (addition)

From CCCC(=C=N)COC
* C=C(C#N)CCC.CO, barrier 47.3 ± 0.6 kcal/mol; energy change -11.7 ± 0.6 kcal/mol  (loss of methanol)
* C=C(C=N)CCC.C=O, barrier 49.0 ± 0.7 kcal/mol; energy change -0.2 ± 0.6 kcal/mol  (loss of formaldehyde)
* C=CC.COCC#CN, barrier 63.7 ± 0.7 kcal/mol; energy change 37.1 ± 0.6 kcal/mol  (loss of propene)
* CCCC(C#N)COC, barrier 65.2 ± 0.6 kcal/mol; energy change -26.7 ± 0.6 kcal/mol
* C=O.CCCC(C)=C=N, barrier 75.2 ± 2.1 kcal/mol; energy change 8.7 ± 0.6 kcal/mol  (loss of formaldehyde)
* CC/C=C/COC.[C-]#[NH+], barrier 75.4 ± 0.6 kcal/mol; energy change 19.4 ± 0.7 kcal/mol
* COCC1CCCC1=N, barrier 76.3 ± 0.6 kcal/mol; energy change -25.8 ± 0.6 kcal/mol

From CC#CCOCF
* C=C=CC.O=CF, barrier 46.4 ± 0.5 kcal/mol; energy change -3.2 ± 0.5 kcal/mol
* C=[O+][CH-]C#CC.F, barrier 67.4 ± 0.5 kcal/mol; energy change 56.3 ± 0.5 kcal/mol  (loss of hydrogen fluoride)
* C=O.CC#CCF, barrier 77.8 ± 0.5 kcal/mol; energy change 18.3 ± 0.5 kcal/mol  (loss of formaldehyde)
* C=C=C=C.OCF, barrier 77.8 ± 0.5 kcal/mol; energy change 27.9 ± 0.5 kcal/mol

From O=C=NC1=CC1.OC1CCNN1
* O=C=NC1(OC2CCNN2)CC1, barrier 45.2 ± 0.8 kcal/mol; energy change -40.2 ± 0.8 kcal/mol  (addition)
* O=C(N=C1CC1)[C@H]1CNN[C@@H]1O, barrier 64.6 ± 0.8 kcal/mol; energy change -27.8 ± 0.8 kcal/mol  (addition)

From C=CC1CC1=N.Cn1nccc1N
* C=C[C@H]1C[C@]1(N)[C@@H]1C=NN(C)C1=N, barrier 18.6 ± 0.9 kcal/mol; energy change -20.8 ± 0.9 kcal/mol  (addition)

From S=NC#CSC1=CN1
* C1=NS[C@H]2N[C@]23SC=13, barrier 16.9 ± 2.1 kcal/mol; energy change -28.6 ± 2.1 kcal/mol
* S=N/C=[C-]/[S+]=C1C=N/1, barrier 23.9 ± 2.1 kcal/mol; energy change 7.2 ± 2.1 kcal/mol  ([1,5] hydrogen shift)

From C=CC(C)(S)/C=C(\O)Br
* C[C@H]1[C@@H](C(=O)Br)[C@@]1(C)S, barrier 24.7 ± 0.6 kcal/mol; energy change -14.1 ± 0.6 kcal/mol
* C=C/C(C)=C/C(=O)Br.S, barrier 25.9 ± 0.7 kcal/mol; energy change -3.8 ± 0.6 kcal/mol  (loss of hydrogen sulfide)
* Br.C=CC(C)(S)C=C=O, barrier 46.2 ± 0.7 kcal/mol; energy change 12.5 ± 0.7 kcal/mol  (loss of hydrogen bromide)
* C/C(S)=C/C(=O)Br.C=C, barrier 49.2 ± 0.7 kcal/mol; energy change 5.7 ± 0.6 kcal/mol  (loss of ethylene)